[R]c1ccco1 with hydrogen sulfide (addition): calculated barriers against R (gas phase, electronic energies; relative to separate molecules; lowest routes found; ±3 kJ/mol)

R = propargyl: C#CCc1ccco1.S → C#CC[C@@H]1C=C[C@@H](S)O1

R,barrier / kJ/mol,reaction energy / kJ/mol
cyclobutyl,167,-1
dihydroxyboryl,184,17
trimethylsilyl,165,15
isopropyl,166,-2
difluoromethyl,165,-16
dimethylphosphino,165,2
silyl,173,16
propargyl,168,-9
vinyl,177,18